Addition: 6 computed examples (gas phase, electronic energies; relative to separate molecules; closed-shell steps only; ±0.8 kcal/mol)

(barrier; kcal/mol)
O=C(O)OCS.S=C1C(Cl)N1S>>O=C(O)OCS[C@]1(S)[C@@H](Cl)N1S  24
C/C=C(/N)P.NC#CS>>CC(C(=N)P)/C(S)=C/N  27
CC(=O)C(C)C.CC1=CNN1O>>CC(C)[C@](C)(O)[C@@]1(C)C=NN1O  33
Br/C=C/C1=CC1.C=C1C(C)N1C>>C=C1N(C)[C@]1(C)[C@@H]1C/C1=C/CBr  57
C=CC/C=C/Br.NC=C=C(N)F>>C=CCCC(Br)/C(=C/N)C(=N)F  20
C=C(S)C1=NC1=O.N#CCOC=O>>N=C(COC=O)CC(=S)C1=NC1=O  24